Isomers, calculated energies in kJ/mol (gas phase, electronic energies; best shapes found; ±3 kJ/mol)

C[C@@H](Cl)[Si@](C)(Br)C(N)=S  0
C[Si@@H](Cl)[C@](C)(Br)C(N)=S  20
C[Si@@H](Br)[C@@](C)(Cl)C(N)=S  30
CC(C)(Br)[SiH](Cl)C(N)=S  36
C[Si@H](C(N)=S)[C@](C)(Cl)Br  167
C[Si@H](C(=N)S)[C@](C)(Cl)Br  225
C/[Si](=C(\N)S)C(C)(Cl)Br  340